Isomers, calculated energies in kcal/mol (gas phase, electronic energies; best shapes found)

isomer,energy
CCC(C)NC=O,0.0
C[C@H]1NCO[C@@H]1C,16.8 ± 0.5
C/C=C(\C)NCO,23.2 ± 0.5
C=N[C@H](C)[C@@H](C)O,24.0 ± 0.5
C=CC(C)NCO,29.2 ± 0.5
C=CC(C)OCN,33.0 ± 0.5
C[C-]1OC[NH2+]C1C,90.5 ± 0.5

isomer,energy
CCC1CSC(C)=C1C#N,0.0
CC1=C2C(=N)CCC2CS1,3.9 ± 0.7
C=C1SCC(CC)C1=C=N,30.9 ± 0.7

isomer,energy
N#Cc1ccc(C(=S)CCC(=O)O)cc1,0.0
N#Cc1ccc(C2CCC(=O)OS2)cc1,12.9 ± 1.1
N#CC1=C[C@H]2OC(=O)CCC(=S)[C@@H]2C=C1,35.9 ± 1.1
N#CC1=C[C@H]2OC(O)=CCC(=S)[C@@H]2C=C1,55.1 ± 1.1

isomer,energy
CSC(=S)Cc1ccccc1,0.0
S=C1CC2(C=CC=CC2)CS1,16.1 ± 0.8
CSC(=S)/C=C1\C=CC=CC1,29.1 ± 0.8
S=C1CC2=CC(C=CC2)CS1,49.3 ± 0.8

isomer,energy
C=CCCC(=S)OC(F)(F)F,0.0
C=CCC(C=S)OC(F)(F)F,7.0 ± 0.8
C=CC/C=C(\S)OC(F)(F)F,9.3 ± 0.8
C=CCSC(=C)OC(F)(F)F,9.4 ± 0.8
FC(F)(F)O[C@]12CC[C@@H]1CS2,45.8 ± 0.8

isomer,energy
CC(C)CS(=O)[O-],0.0
CC(C)/C=S(/[O-])O,36.7 ± 0.5
CC(C)/C=S(\[O-])O,36.7 ± 0.5
C=S([O-])OC(C)C,42.6 ± 0.5